Loss of carbon monoxide: 12 computed examples (gas phase, no zero-point energy; closed-shell steps only; machine-learned potential)

barrier in kcal/mol
C=CC(C=O)OC=O | C=CC(O)C=O.[C-]#[O+] | 64.4 ± 0.3
CC/C(=C/N)C(=O)F | CC/C(F)=C/N.[C-]#[O+] | 81.7 ± 0.6
N#CC(=O)O | N#CO.[C-]#[O+] | 79.2 ± 0.3
COC(=O)/C=C/C(C)C | CO/C=C/C(C)C.[C-]#[O+] | 100.2 ± 2.0
COC(C)B(C)C(=O)O | COC(C)B(C)O.[C-]#[O+] | 11.2 ± 0.6
C=COCC(C=O)/C=C\C | C=COC/C=C/CC.[C-]#[O+] | 50.0 ± 0.4
N/C=C\C(=O)OCCC(=O)O | N/C=C\C(=O)OCCO.[C-]#[O+] | 111.5 ± 0.8
C=C(CC)C(=O)C=O | C=C([C]O)CC.[C-]#[O+] | 60.4 ± 0.3
CC(=O)OCOC(=O)/C=C/C1CO1 | COCOC(=O)/C=C/C1CO1.[C-]#[O+] | 108.4 ± 0.6
C#CC(C)(C=O)[SiH2]C | C=C=C(C)[SiH2]C.[C-]#[O+] | 45.1 ± 0.6
O=CC[C@@]1(C=O)S[C@H]1SC=O | O=C[C@@]12C[C@@H](O)S[C@@H]1S2.[C-]#[O+] | 37.1 ± 0.8
O=C1OBS1 | O=BS.[C-]#[O+] | 69.4 ± 2.0